Computed reactions and their energies (gas phase, electronic energies; products apart; closed-shell steps only; ±0.02 eV)

product, reaction energy (eV)

# N[C@@H]1C/C(=N\S)[C@](N)(O)CN1
N.NC1C/C(=N\S)C(=O)CN1	0.67
N=C1CNC(N)C/C1=N\S.O	0.79

# C/C=C(\C)P(C)CCl
C/C=C(\C)CP(C)Cl	-0.83
C/C=C(\C)P(Cl)CC	-0.80
C.C=C/C(C)=P/CCl	1.08

# CC1=CCC(=C=O)P([SiH3])C1=S
C[C@@H]1C(=S)P2[SiH2][C@@H]1CC2=C=O	-0.41
C/C(=C/CC#CO)C(=S)P=[SiH2]	2.82
CC(/C=C\C=C=O)=C1\SP1[SiH3]	0.61
CC12CC=C(C1=O)P([SiH3])C2=S	1.48

# NC1CC=NCN1
C=CNCNC=N	0.24
C=CN=C.N=CN	1.16
N=CC/C=N\CN	0.76
C=NCCC(=N)N	0.03
C1N[C@H]2C[C@@H](N1)N2	0.87

# C=C(C)C(C)(C)CSNC
C=C(C)C(C)(C)C=S.CN	0.50
CC1CN(C)SCC1(C)C	-0.52

# C=CC(N)N(C)[SiH3]
C[C@@H]1[SiH2]N(C)[C@H]1N	-0.48
CN1[SiH2]CCC1N	-1.08
C=[C-]C(N)[NH+](C)[SiH3]	2.80
C[C@@H]1N[C@@H]1N(C)[SiH3]	0.36

# COC1(N(C)C)CO1
COC(C=O)N(C)C	-0.57
COCC(=O)N(C)C	-1.39
CO/C(=C\O)N(C)C	-0.39
C/N=C(\COC)OC	-0.61

# CCC(C)N(C)N(C)C
C=NC.CCC(C)NC	-0.20
C.C/C=C/N(C)N(C)C	0.64
CCCCN(C)N(C)C	0.01

# CC(C)(O)C(=O)CF
CC1(C)OC1(O)CF	0.68
CC(C)(O)/C(O)=C/F	0.44
CC(C)(O)/C(O)=C\F	0.67
CC(C)=O.CF.[C-]#[O+]	0.66
C=C=O.CC(C)=O.F	0.99
CC(C)(O)C(F)C=O	0.12
C[C@@]1(O)C[C@]1(O)CF	0.86
C.CC(=O)C(=O)CF	0.59
CC(C)(CF)C(=O)O	-0.87

# OC1=C2[SiH2]CCC12
O=C=C1CCC[SiH2]1	-2.09
O=C1[C@H]2CC[SiH2][C@@H]12	-1.15
OC1=C[C@@H]2C[SiH2][C@H]12	-0.57
CCC1C(=O)C1=[SiH2]	0.74
CC[SiH2]C1=CC1=O	-0.34

# CN(CN)C1(C)CN1
CC1=NC1.CNCN	1.11
C=N.CNC1(C)CN1	0.86
C/N=C(/C)N(C)CN	-0.57
CN(CN)C1(C)[CH-][NH2+]1	2.10
C=C1CN1.CNCN	1.46
C.CN(CN)C1=NC1	0.77

# CNC1N=C(C)C1=N
CN/C=N/C(C)=C=N	0.03
C/N=C/C(=N)C(C)=N	-0.60
CN/C=N\C(C)=C=N	0.17
C=N.CC1N=CC1=N	1.13
CC#N.CNC=C=N	0.61
C/N=C\C(=N)C(C)=N	-0.32
CNC/N=C(/C)C#N	-0.63